[R]NC(=O)NF: computed barriers for 7 substituents R (gas phase, electronic energies; closed-shell steps only; lowest routes found; from a machine-learned potential, ±0.6 kcal/mol)

R = carboxy: O=C(O)NC(=O)NF → NF.O=C=NC(=O)O

barrier, kcal/mol
N#Cc1ccc(NC(=O)NF)cc1 → N#Cc1ccc(N=C=O)cc1.NF: 43.4
CONC(=O)NF → CON=C=O.NF: 44.2
O=C(NF)NC(F)(F)F → NF.O=C=NC(F)(F)F: 48.5
O=C(O)NC(=O)NF → NF.O=C=NC(=O)O: 50.7
COCNC(=O)NF → COCN=C=O.NF: 51.6
O=C(NF)NC1CCC1 → NF.O=C=NC1CCC1: 52.1
O=CNC(=O)NF → NF.O=C=NC=O: 54.8